Computed reactions, easiest found (electronic energies, gas phase; products apart)

C/C(F)=C/N(C)O

| product | reaction energy (kJ/mol) | barrier (kJ/mol) | kind |
|---|---|---|---|
| C/N=C/C(C)(O)F | -210 ± 2 | 186 ± 2 | [1,3] shift of a group |
| CN=C=C(C)F.O | -43 ± 2 | 285 ± 2 | loss of water |
| CC(F)/C=[N+](\C)[O-] | -15 ± 2 | 298 ± 2 | [1,4] hydrogen shift |
| C=C=CN(C)O.F | +110 ± 2 | 308 ± 2 | loss of hydrogen fluoride |

C=C(C)C(O)C(=O)SC

| product | reaction energy (kJ/mol) | barrier (kJ/mol) | kind |
|---|---|---|---|
| C=C(C)[C@H]1O[C@]1(O)SC | +115 ± 3 | 221 ± 3 |  |
| C=C(C)C=O.CS.[C-]#[O+] | +101 ± 3 | 222 ± 3 |  |
| C=C(C)C([O-])C(=O)[SH+]C | +246 ± 3 | 254 ± 3 | [1,4] hydrogen shift |
| C=C1C[C@](O)(SC)[C@@H]1O | +100 ± 3 | 293 ± 3 |  |
| C=C(C)/C(O)=C(\O)SC | +68 ± 3 | 309 ± 3 | [1,3] hydrogen shift |
| C=C(C)C=O.CSC=O | +71 ± 3 | 399 ± 3 |  |
| C=C(C)C(O)C=O.C=S | +166 ± 3 | 508 ± 3 |  |

CC1C(=O)C1=C=C=S

| product | reaction energy (kJ/mol) | barrier (kJ/mol) | kind |
|---|---|---|---|
| C/C=C(\C#[O+])C#C[S-] | -55 ± 9 | 36 ± 9 | ring opening |